Isomers by computed energy, kcal/mol (electronic energies, gas phase; best shapes found; ±0.6 kcal/mol)

isomer,energy
OC1=CNCCC1=S,0.0
O=C1C=NCCC1S,4.6
OC1=C(S)CCN=C1,8.2
OC1=CN=CCC1S,11.1
OC1C=NCCC1=S,12.0
OC1=CNCC=C1S,16.4
C=N/C=C(/O)C(=C)S,32.8
OC1=C(S)C[CH-][NH+]=C1,35.0

isomer,energy
CCC([SiH2]O)C(C)(C)Cl,0.0
CC(C)(Cl)CCCO[SiH3],16.8
CC(C)(Cl)C([SiH3])CCO,42.8